Isomers by computed energy, kcal/mol (gas phase, no zero-point energy; best shapes found; from a machine-learned potential, ±0.6 kcal/mol)

| isomer | energy |
|---|---|
| CC1=C(S)CC(C)(N)O1 | 0.0 |
| CC(=O)[C@H]1C[C@@](C)(N)S1 | 1.7 |
| CC(=N)CC(S)C(C)=O | 3.9 |
| CC(=O)C(S)/C=C(\C)N | 7.2 |
| C=C(N)CC(S)C(=C)O | 18.8 |